Isomers by computed energy, kcal/mol (gas phase, electronic energies; best shapes found)

C=C1O[SiH](O)C2=C1SC2 < CC1=C2SC=C2[SiH](O)O1 < CC1=C=C(C=S)[SiH](O)O1 < CC1O[Si](O)=C2[CH-][S+]=C21 < CC(=O)C1=C2[C@@H](S1)[Si@@H]2O
0.0, 7.3 ± 0.6, 43.0 ± 2.1, 58.8 ± 2.2, 65.1 ± 0.6

---

N=C(OC=O)C(Cl)Cl < O=C/C(=[NH+]\[O-])C(Cl)Cl < O=CC(NO)=C(Cl)Cl < O=CC1(C(Cl)Cl)NO1 < O=C[C@@]1(Cl)NO[C@H]1Cl < O[C@@H]1N2O[C@]12C(Cl)Cl
0.0, 46.5 ± 0.6, 47.8 ± 0.6, 55.1 ± 0.6, 55.4 ± 0.6, 79.1 ± 0.6

---

C=C[C@H](S)C(=C=CO)[C@@H](C)O < C[C@@H](O)C#C[C@H](O)CCC=S < C[C@@H](O)C#C[C@H](O)[C@H]1C[C@@H]1S < C[C@@H](O)/C=C1/O[C@@H]1[C@H]1C[C@@H]1S
0.0, 0.2 ± 0.8, 7.7 ± 0.8, 12.1 ± 0.8

---

C=NC1=C(C=O)CC1 < C=NC1=CC/C1=C/O < C=CC(=C=CO)N=C < [CH]/N=C1\CC\C1=C\O < C=NC1=C(CO)C=C1 < O[C@@H]1CN=C2[C@H]3C[C@]213
0.0, 11.4 ± 0.6, 19.2 ± 0.6, 35.1 ± 0.6, 45.9 ± 0.6, 46.8 ± 0.6

---

C=C1C[C@@H](C)[SiH2]O[C@H]1C < C=CC(=C)CC(C)[SiH2]O < C/C=C(/C)CC(C)[SiH]=O < C=C[SiH2]OC(C)C(=C)C
0.0, 8.0 ± 0.6, 14.8 ± 0.6, 17.1 ± 0.6

---

C/C(O)=C(/CO)N=S < C/C(O)=C1/CO[SH]=N1 < C/C(O)=C1/CON1S < C/C(O)=C(/C[O-])N=[SH+]
0.0, 24.6 ± 2.1, 48.5 ± 2.1, 60.2 ± 2.1

---

COC(=O)CC(=O)O < COCC(=O)C(=O)O < COC1(C(=O)O)CO1
0.0, 28.5 ± 0.3, 45.2 ± 0.3

---

C=C(CC)[SiH2]CN < CCC1(C)NC[SiH2]1 < CCC1(C)[NH2+]C[SiH-]1 < CC/C(C)=[NH+]/C[SiH2-] < CC/C(C)=[NH+]\C[SiH2-]
0.0, 6.7 ± 0.5, 36.6 ± 0.5, 39.5 ± 0.5, 40.2 ± 0.5

---

CS/C=C(\Br)CCOC(N)=O < CS/C(C(N)=O)=C(\Br)CCO < CSC1=C(Br)CCOC1(N)O < CS/C(C(=N)O)=C(\Br)CCO
0.0, 5.6 ± 0.8, 12.7 ± 0.8, 18.4 ± 0.8

---

CC/C=C(\C=O)C/C=C\Cl < CC/C=C(\C=O)C/C=C/Cl < C=CC(Cl)OC=C=CCC
0.0, 1.1 ± 0.7, 32.6 ± 0.7